Computed reactions, easiest found (gas phase, no zero-point energy; reactants and products apart; closed-shell steps only)

{"reactant": "C=C(C#CSC(=O)Cl)CF", "reactions_kj_mol": [{"product": "O=C(Cl)CC(=C=C=S)CF", "barrier": 252, "reaction_energy": -14, "error": 3, "type": "[1,5] shift of a group"}, {"product": "C=C(C#COC(=S)Cl)CF", "barrier": 283, "reaction_energy": 126, "error": 3, "type": "[1,3] shift of a group"}, {"product": "C=C(C#CSCl)CF.[C-]#[O+]", "barrier": 287, "reaction_energy": 64, "error": 9, "type": "loss of carbon monoxide"}]}

{"reactant": "CC(N)/C=C\\CN", "reactions_kj_mol": [{"product": "C/C=C\\C=C\\N.N", "barrier": 235, "reaction_energy": 19, "error": 2, "type": "loss of ammonia"}, {"product": "CC(N)/C=[C-]\\C[NH3+]", "barrier": 295, "reaction_energy": 294, "error": 2, "type": "[1,3] hydrogen shift"}, {"product": "C.N/C=C/C=C/N", "barrier": 298, "reaction_energy": 32, "error": 2, "type": "loss of methane"}, {"product": "C[C@H]1N[C@@H]1CCN", "barrier": 329, "reaction_energy": 27, "error": 2}, {"product": "C[C@H](N)C[C@@H]1CN1", "barrier": 331, "reaction_energy": 33, "error": 2}]}

{"reactant": "CC/C(C#CN)=N/O", "reactions_kj_mol": [{"product": "CC/C(C=C=[NH2+])=N/[O-]", "barrier": 155, "reaction_energy": 134, "error": 3, "type": "[1,4] hydrogen shift"}, {"product": "CC/C(C#CN)=[NH+]/[O-]", "barrier": 236, "reaction_energy": 47, "error": 2, "type": "[1,2] hydrogen shift"}, {"product": "C/C=C(\\C#CN)NO", "barrier": 281, "reaction_energy": 58, "error": 2, "type": "[1,3] hydrogen shift"}, {"product": "CC/C(C=C=N)=N/O", "barrier": 306, "reaction_energy": -58, "error": 2}]}

{"reactant": "C=Nc1cnoc1.NC1N=CS1", "reactions_kj_mol": [{"product": "N[C@H]1S[C@H]2CN=C3C=NO[C@H]3N12", "barrier": 125, "reaction_energy": -64, "error": 4, "type": "[4+2] cycloaddition"}]}

{"reactant": "C=C(C)C(=O)Cl.CSN=C=S", "reactions_kj_mol": [{"product": "CSN1CC(C)=C(Cl)OC1=S", "barrier": 149, "reaction_energy": -14, "error": 3, "type": "[4+2] cycloaddition"}, {"product": "C=C(CS/C=N\\SC)C(=O)Cl", "barrier": 167, "reaction_energy": -21, "error": 3, "type": "addition"}, {"product": "C=C(CN(C=S)SC)C(=O)Cl", "barrier": 190, "reaction_energy": -30, "error": 9, "type": "addition"}]}

{"reactant": "CC(C)(O)CF.S=CCC1=CN1", "reactions_kj_mol": [{"product": "CC(C)(CF)OC1(CC=S)[CH-][NH2+]1", "barrier": 113, "reaction_energy": -23, "error": 4, "type": "addition"}, {"product": "CC(C)(CF)O[C@H]1N[C@@H]1CC=S", "barrier": 139, "reaction_energy": -229, "error": 4, "type": "addition"}]}